Hydrogen shift, calculated (electronic energies, gas phase; closed-shell steps only; machine-learned potential)

(reaction energy, barrier; kcal/mol)
- C=CC1=NOCC(C)C1 → C=CC1=CC(C)C[OH+][N-]1: 58.5 ± 0.6, 63.1 ± 0.6
- C=C1CC(=O)CN1CC → C=C1C=C([O-])C[NH+]1CC: 27.5 ± 0.6, 63.3 ± 0.6
- BrC1=C2CCC1CO2 → Br[C@@H]1C2=[O+][CH-][C@@H]1CC2: -1.0 ± 2.1, 37.3 ± 2.1
- CCCC#CCC1=COCN1 → CCCC#CCC1=[NH+][CH-]OC1: 34.3 ± 0.8, 65.5 ± 0.8
- CN1C(=O)C(C)(Cl)CC1=S → C[NH+]1C(=O)C(C)(Cl)C=C1[S-]: 44.4 ± 0.7, 89.2 ± 0.7
- C=CN1CCPN1C → C=C[NH+]1CC[P-]N1C: 45.5 ± 0.6, 51.8 ± 0.6